Calculated reactions, lowest barriers found (electronic energies, gas phase; products apart; closed-shell steps only)

Start: CC1CC(=C=O)CCO1
→ C=COCCC(=C)C=O: activation energy 70.8 ± 2.0 kcal/mol, ΔE +16.2 ± 0.4 kcal/mol
→ C=CCC(=C=O)CCO: activation energy 71.6 ± 0.4 kcal/mol, ΔE +17.2 ± 0.4 kcal/mol
→ C[C@@H]1OCC[C@@H]2C(=O)[C@H]12: activation energy 75.3 ± 0.4 kcal/mol, ΔE +21.0 ± 0.4 kcal/mol
→ C/C=C/C(=C=O)CCO: activation energy 79.0 ± 0.4 kcal/mol, ΔE +12.5 ± 0.4 kcal/mol
→ C=CC(=C=O)CC(C)O: activation energy 80.1 ± 0.4 kcal/mol, ΔE +9.3 ± 0.4 kcal/mol
→ CCCC(=C=O)CC=O: activation energy 92.4 ± 2.0 kcal/mol, ΔE +4.8 ± 0.4 kcal/mol
→ CCC(=C=O)CC(C)=O: activation energy 93.0 ± 2.0 kcal/mol, ΔE -2.3 ± 0.4 kcal/mol


Start: FC1(OCCl)CC1
→ C=C(CF)OCCl: activation energy 72.0 ± 2.1 kcal/mol, ΔE -4.5 ± 0.5 kcal/mol
→ ClCOC1=CC1.F: activation energy 76.6 ± 0.5 kcal/mol, ΔE +42.2 ± 0.5 kcal/mol
→ C=CC(F)OCCl: activation energy 77.3 ± 0.5 kcal/mol, ΔE -9.8 ± 0.5 kcal/mol
→ Cl.FC1=CCCO1: activation energy 83.3 ± 0.5 kcal/mol, ΔE -6.1 ± 0.5 kcal/mol
→ C=O.FC1(Cl)CC1: activation energy 87.4 ± 0.5 kcal/mol, ΔE +18.6 ± 0.5 kcal/mol


Start: COCC(C)(C)C#CCO
→ C#CC(C)(C)COC.C=O: activation energy 89.1 ± 0.5 kcal/mol, ΔE +19.8 ± 0.4 kcal/mol